Calculated barriers (electronic energies, gas phase; machine-learned potential, ±3 kJ/mol)

C[Si:3](C)(C)[n:1]1ccc[cH:2]1>>C[Si:3](C)(C)[CH:2]1C=CC=[N:1]1
broken N1–Si3; formed C2–Si3
barrier 153 kJ/mol

C[Si:2](C)([n:1]1cccc1)[CH3:3]>>C[Si:2](C)=[CH2:3].c1cc[nH:1]c1
broken N1–Si2, C3–H4; formed N1–H4
barrier 343 kJ/mol

C[Si](C)(C)[n:1]1ccc[cH:2]1>>C[Si](C)(C)[NH+:1]1C=CC=[C-:2]1
broken C2–H3; formed N1–H3
barrier 365 kJ/mol

C[Si:1](n1cccc1)([CH3:2])[CH3:3]>>C[Si:1](n1cccc1)=[CH2:3].[CH4:2]
broken Si1–C2, C3–H4; formed C2–H4
barrier 387 kJ/mol

C[Si](C)(C)[n:1]1cc[cH:2][cH:3]1>>C[Si](C)(C)/[N:1]=C/C=[C:2]=[CH2:3]
broken N1–C3, C2–H4; formed C3–H4
barrier 475 kJ/mol